Calculated reactions, lowest barriers found (gas phase, electronic energies; reactants and products apart; closed-shell steps only)

reaction, barrier, reaction energy (kJ/mol)
NCC(=O)C1CCC1=O -> NC/C(O)=C/CC=C=O | 192 ± 3 | +59 ± 3
NCC(=O)C1CCC1=O -> C=C.NCC(=O)C=C=O | 207 ± 3 | +97 ± 3
NCC(=O)C1CCC1=O -> C=C=O.C=CC(=O)CN | 225 ± 3 | +108 ± 3
NCC(=O)C1CCC1=O -> NCC(=O)C1=C(O)CC1 | 321 ± 3 | +33 ± 3
NCC(=O)C1CCC1=O -> CCC1C(=O)CNC1=O | 355 ± 3 | -134 ± 3
NCC(=O)C1CCC1=O -> C=N.O=CC1CCC1=O | 404 ± 9 | +125 ± 3
N[C@]1(F)CCN2O[C@]21Cl -> N=CCC(N)(F)C(=O)Cl | 180 ± 3 | -161 ± 3
N[C@]1(F)CCN2O[C@]21Cl -> NC1(F)CCN(Cl)C1=O | 188 ± 9 | -141 ± 3
N[C@]1(F)CCN2O[C@]21Cl -> F.N=C1CCN2OC12Cl | 217 ± 3 | +67 ± 3
N[C@]1(F)CCN2O[C@]21Cl -> N[C@]1(F)CC=N[C@]1(O)Cl | 226 ± 3 | -178 ± 3
N[C@]1(F)CCN2O[C@]21Cl -> F.NC1=CCN2OC12Cl | 233 ± 3 | +78 ± 3
N[C@]1(F)CCN2O[C@]21Cl -> N[C@]12CCN1O[C@]2(F)Cl | 268 ± 3 | +83 ± 3
C/N=C1/CC1Cl.N/N=C1/O[SiH2]1 -> CN[C@]1([C@]2(N=N)O[SiH2]2)C[C@@H]1Cl | 45 ± 3 | -145 ± 3
CC(C)(Br)OC=S -> CC(C)=O.S=CBr | 162 ± 2 | +53 ± 2
CC(C)(Br)OC=S -> Br.C=C(C)OC=S | 176 ± 2 | +83 ± 2
CC(C)(Br)OC=S -> C=C(C)Br.O=CS | 181 ± 2 | +56 ± 2
CC(C)(Br)OC=S -> CC(C)(Br)SC=O | 212 ± 2 | -45 ± 2
CC(C)(Br)OC=S -> C=C(C)Br.OC=S | 245 ± 2 | +60 ± 2
CC(C)(Br)OC=S -> CC(CBr)OC=S | 299 ± 2 | -6 ± 2
C=N/C(O)=C\Br.CC(C)C#CBr -> CC(C)C1=C(Br)CN=C(O)C1Br | 83 ± 4 | -338 ± 4
C=N/C(O)=C\Br.CC(C)C#CBr -> CC(C#CBr)CC/N=C(/O)CBr | 200 ± 4 | -149 ± 4
C=N/C(O)=C\Br.CC(C)C#CBr -> C=N/C(=C\Br)O/C(Br)=C/C(C)C | 216 ± 4 | -140 ± 4
C#CC(=N)OC.CC[Si](C)(C)S -> CC/C=C(\C(=N)OC)[Si](C)(C)S | 282 ± 4 | -180 ± 4
C#CC(=N)OC.CC[Si](C)(C)S -> COC(N)=C=CC(C)[Si](C)(C)S | 305 ± 4 | -60 ± 4
C#CC(=N)OC.CC[Si](C)(C)S -> COC(N)=C=CCC[Si](C)(C)S | 341 ± 4 | -52 ± 4